Calculated reaction energies (gas phase, electronic energies; relative to separate molecules; products apart, ions in contact; closed-shell steps only; machine-learned potential)

CCSC1=C(C)CC1OC
- C=C(C)/C(=C/OC)SCC: ΔE = -18 ± 3 kJ/mol  (ring opening)
- C=C.CO[C@H]1C[C@H](C)C1=S: ΔE = 107 ± 3 kJ/mol  (loss of ethylene)
- C=O.CCSC1=CCC1C: ΔE = 61 ± 3 kJ/mol  (loss of formaldehyde)
- C=C1CC=C1SCC.CO: ΔE = 90 ± 3 kJ/mol  (loss of methanol)

---

CON=C=C(F)C#N
- COC(F)(C#N)C#N: ΔE = -241 ± 2 kJ/mol  ([1,3] shift of a group)
- C=O.N#CC(F)C#N: ΔE = -176 ± 2 kJ/mol  (loss of formaldehyde)
- CO/N=C1\N2[C]C12F: ΔE = 289 ± 2 kJ/mol

---

C/C=C1/CC1Br.NOC1=CC1=O
- C[C@H](C1=C[C@H]1Br)[C@]1(ON)CC1=O: ΔE = -59 ± 4 kJ/mol  (addition)
- C=C[C@]1([C@@]2(O)C=C2ON)C[C@@H]1Br: ΔE = -67 ± 4 kJ/mol  (addition)
- C=C[C@]1([C@]2(O)C=C2ON)C[C@H]1Br: ΔE = -68 ± 4 kJ/mol  (addition)

---

CC1ON1/N=C(\Cl)OOF
- CC=O.N#[N+]C(=O)Cl.[O-]F: ΔE = -145 ± 9 kJ/mol

---

F[C@]1(Br)CON2C[C@@H]2N1
- Br.FC1=NC2CN2OC1: ΔE = 47 ± 3 kJ/mol  (loss of hydrogen bromide)
- Br.FC1=CON2CC2N1: ΔE = 106 ± 3 kJ/mol  (loss of hydrogen bromide)
- BrC1=NC2CN2OC1.F: ΔE = 41 ± 3 kJ/mol  (loss of hydrogen fluoride)
- O=C[C@](F)(Br)N[C@H]1CN1: ΔE = -125 ± 3 kJ/mol
- OC[C@](F)(Br)N[C@H]1C=N1: ΔE = -84 ± 3 kJ/mol
- OCC(F)(Br)NC1=NC1: ΔE = -109 ± 3 kJ/mol

---

CCC1=C(N)NC1=O
- CCC(=C=O)C(=N)N: ΔE = -24 ± 2 kJ/mol  (ring opening)
- CCC(=C=[NH2+])C(=N)[O-]: ΔE = 176 ± 2 kJ/mol  (ring opening)

---

C[C@]1(O)CP[C@H](Br)CO1
- CC(=O)CPC(Br)CO: ΔE = 31 ± 3 kJ/mol
- Br.CC1(O)CP=CCO1: ΔE = 83 ± 3 kJ/mol  (loss of hydrogen bromide)
- C=C1CPC(Br)CO1.O: ΔE = 95 ± 3 kJ/mol  (loss of water)
- C=C(C)OCC(Br)PO: ΔE = 52 ± 3 kJ/mol
- C/C(O)=C\PC(Br)CO: ΔE = 70 ± 3 kJ/mol
- CPC(Br)COC(C)=O: ΔE = -22 ± 3 kJ/mol

---

CC(=S)N(C)F.CP(O)CO
- CN(F)[C@](C)(S)[C@@H](O)P(C)O: ΔE = -53 ± 3 kJ/mol  (addition)